[R]C=CN=[N+]=[N-] ([1,4] hydrogen shift): computed barriers against R (electronic energies, gas phase; closed-shell steps only; lowest routes found; machine-learned potential, ±0.6 kcal/mol)

R = carbamoyl: [N-]=[N+]=N/C=C/C(N)=O → N=NN=C=CC(N)=O

R,barrier / kcal/mol,reaction energy / kcal/mol
2-hydroxyethyl,63.3,23.4
2-oxopropyl,65.6,25.2
propargyl,65.9,26.6
aminomethyl,64.5,24.9
methyl,64.1,25.1
ethyl,64.1,24.4
methoxycarbonyl,68.3,27.2
propynyl,65.5,27.6
carboxymethyl,66.2,25.8
cyanomethyl,67.2,27.5
hydroxymethyl,64.9,24.9
ethynyl,66.6,28.0
acetyl,67.0,25.1
tert-butyl,64.0,24.0
cyclopropyl,64.5,25.6
carbamoyl,68.3,26.5
trifluoromethyl,68.7,27.6
carboxy,68.5,27.2
trimethylsilyl,62.5,19.3
difluoromethyl,67.9,26.7
isopropyl,64.2,24.2
chloromethyl,66.0,26.4